Calculated reaction path (gas phase, no zero-point energy; ±1.5 kJ/mol)

NC/C=[O+]\[O-] → N/C=C/OO ([1,4] hydrogen shift)

10
reactant, positions in Å
C -0.930 0.693 0.153
O -1.004 1.909 -0.181
O 0.078 2.404 -0.850
C 0.266 -0.112 -0.153
N 0.111 -1.464 0.364
H -1.804 0.310 0.664
H 1.137 0.450 0.205
H 0.377 -0.114 -1.241
H 0.450 -1.528 1.313
H 0.652 -2.114 -0.184

10
transition state, 74 kJ/mol above the reactant
C -1.024 0.582 0.073
O -0.925 1.869 -0.036
O 0.352 2.162 -0.551
C 0.122 -0.182 -0.228
N 0.166 -1.465 0.416
H -1.896 0.244 0.619
H 0.809 0.952 -0.080
H 0.450 -0.153 -1.264
H 0.653 -1.419 1.297
H 0.621 -2.158 -0.155

10
product, -82 kJ/mol relative to the reactant
C -0.812 0.492 0.191
O -0.776 1.825 -0.103
O 0.439 2.131 -0.821
C 0.104 -0.437 -0.063
N -0.178 -1.779 0.355
H -1.746 0.263 0.686
H 0.904 2.641 -0.148
H 1.025 -0.189 -0.574
H 0.526 -2.104 1.003
H -0.155 -2.408 -0.436

Changing bonds at start, saddle and product (Å; atoms numbered as listed): C4-H7 1.10, 1.33, 3.18; O3-H7 2.46, 1.38, 0.96